Easiest reactions found, calculated (gas phase, no zero-point energy; products apart; ±0.6 kcal/mol)

C=C(Cl)N(CC)SC
1. C=S.CC/N=C(/C)Cl; ΔE 4.2 kcal/mol   barrier 34.2 kcal/mol
2. C=C.CS/N=C(\C)Cl; ΔE 10.1 kcal/mol   barrier 51.6 kcal/mol  (loss of ethylene)
3. C=C(Cl)NCC.C=S; ΔE 14.4 kcal/mol   barrier 55.9 kcal/mol
4. C=C.C=C(Cl)NSC; ΔE 19.8 kcal/mol   barrier 79.2 kcal/mol  (loss of ethylene)